Calculated reactions, lowest barriers found (electronic energies, gas phase; products apart; from a machine-learned potential)

C=COC(Cl)/C=C\Oc1ccccc1
→ O=CCC(/C=C/Cl)Oc1ccccc1: barrier 35.4 ± 1.0 kcal/mol   ΔE = -14.7 ± 1.0 kcal/mol  ([3,3] sigmatropic shift)
→ C=CO/C(Cl)=C\C=O.c1ccccc1: barrier 71.6 ± 1.0 kcal/mol   ΔE = 7.4 ± 1.0 kcal/mol


C=COC(/C=C\C(C)=O)CF
→ CC1=C[C@H]2C[C@@H](O1)O[C@H]2CF: barrier 31.2 ± 0.8 kcal/mol   ΔE = -25.0 ± 0.8 kcal/mol
→ CC(=O)C1C=C(CF)OCC1: barrier 71.9 ± 0.8 kcal/mol   ΔE = -24.1 ± 0.8 kcal/mol


C=COC/C=C\C(F)F
→ C=CC(CC=O)C(F)F: barrier 32.8 ± 0.6 kcal/mol   ΔE = -20.1 ± 0.6 kcal/mol  ([3,3] sigmatropic shift)
→ C=C=O.C=CCC(F)F: barrier 54.0 ± 0.6 kcal/mol   ΔE = 0.7 ± 0.6 kcal/mol  (loss of ketene)
→ C=COCC=C=CF.F: barrier 81.9 ± 0.6 kcal/mol   ΔE = 33.5 ± 0.6 kcal/mol  (loss of hydrogen fluoride)
→ FC(F)CC1C=COC1: barrier 90.2 ± 0.6 kcal/mol   ΔE = -22.1 ± 0.6 kcal/mol


C=COC(/C=C/O)C(C)C
→ CC(C)/C=C/C(O)CC=O: barrier 30.3 ± 0.4 kcal/mol   ΔE = -13.9 ± 0.4 kcal/mol  ([3,3] sigmatropic shift)
→ CC(C)=C/C=C/O.CC=O: barrier 43.7 ± 0.4 kcal/mol   ΔE = 1.4 ± 0.4 kcal/mol  (loss of acetaldehyde)
→ CC(C)C=C=CO.CC=O: barrier 57.0 ± 0.5 kcal/mol   ΔE = 20.9 ± 0.4 kcal/mol  (loss of acetaldehyde)
→ C=CO.CC(C)C=C=CO: barrier 77.2 ± 0.4 kcal/mol   ΔE = 30.1 ± 0.5 kcal/mol
→ C#CC(OC=C)C(C)C.O: barrier 84.4 ± 0.4 kcal/mol   ΔE = 28.8 ± 0.4 kcal/mol  (loss of water)


C=COC(/C=C/N)C(F)F
→ NC(/C=C/C(F)F)CC=O: barrier 28.7 ± 0.7 kcal/mol   ΔE = -13.1 ± 0.7 kcal/mol  ([3,3] sigmatropic shift)
→ NC(/C=C\C(F)F)CC=O: barrier 34.2 ± 0.7 kcal/mol   ΔE = -12.6 ± 0.7 kcal/mol  ([3,3] sigmatropic shift)
→ CC=O.N/C=C/C=C(F)F: barrier 48.6 ± 0.8 kcal/mol   ΔE = 6.0 ± 0.7 kcal/mol  (loss of acetaldehyde)
→ CC=O.NC=C=CC(F)F: barrier 55.5 ± 0.7 kcal/mol   ΔE = 19.4 ± 0.7 kcal/mol  (loss of acetaldehyde)
→ N[C@H]1[C@H](CC=O)[C@H]1C(F)F: barrier 55.5 ± 0.7 kcal/mol   ΔE = -8.9 ± 0.7 kcal/mol
→ NC1C=C(C(F)F)OCC1: barrier 67.5 ± 0.7 kcal/mol   ΔE = -19.1 ± 0.7 kcal/mol


C=CO[C@H](/C=C/CC(C)=O)[C@@H]1CO1
→ CC(=O)C[C@H](/C=C/[C@@H]1CO1)CC=O: barrier 29.2 ± 0.5 kcal/mol   ΔE = -18.8 ± 0.5 kcal/mol  ([3,3] sigmatropic shift)
→ C=COC(=C\CO)/C=C/CC(C)=O: barrier 62.7 ± 0.5 kcal/mol   ΔE = -16.1 ± 0.5 kcal/mol


C=CO[C@H](/C=C/N)[C@H]1CO1
→ N[C@H](/C=C/[C@H]1CO1)CC=O: barrier 28.2 ± 0.7 kcal/mol   ΔE = -14.1 ± 0.7 kcal/mol  ([3,3] sigmatropic shift)
→ C=C=O.NC/C=C\C1CO1: barrier 47.4 ± 0.7 kcal/mol   ΔE = 11.5 ± 0.7 kcal/mol  (loss of ketene)
→ CC=O.N/C=C/C=C1\CO1: barrier 49.1 ± 0.8 kcal/mol   ΔE = 9.8 ± 0.7 kcal/mol  (loss of acetaldehyde)
→ CC=O.NC=C=CC1CO1: barrier 52.6 ± 0.7 kcal/mol   ΔE = 19.0 ± 0.7 kcal/mol  (loss of acetaldehyde)
→ C=COC(/C=C/N)=C/CO: barrier 64.7 ± 0.7 kcal/mol   ΔE = -17.2 ± 0.7 kcal/mol


C=CC/C=C/COC=C
→ C=CCC(C=C)CC=O: barrier 31.9 ± 0.4 kcal/mol   ΔE = -16.3 ± 0.4 kcal/mol  ([3,3] sigmatropic shift)
→ C=C=O.C=CCCC=C: barrier 51.8 ± 0.4 kcal/mol   ΔE = 5.7 ± 0.4 kcal/mol  (loss of ketene)
→ C=C=CCC=C.CC=O: barrier 59.9 ± 0.4 kcal/mol   ΔE = 17.1 ± 0.4 kcal/mol  (loss of acetaldehyde)
→ C=CCC1C=COCC1: barrier 70.6 ± 0.4 kcal/mol   ΔE = -22.4 ± 0.4 kcal/mol
→ C=CCC1=CCOC1C: barrier 90.4 ± 0.4 kcal/mol   ΔE = -19.7 ± 0.4 kcal/mol
→ C=COCC1=CCCC1: barrier 105.7 ± 0.4 kcal/mol   ΔE = -19.4 ± 0.4 kcal/mol